Computed reactions, easiest found (electronic energies, gas phase; relative to the pair in contact; products in contact; machine-learned potential)

reaction, barrier, reaction energy (kcal/mol)
C#CCc1ccco1.CC#[O+] >> C#CCC1=CCC=[O+]1.C=C=O  29.6 ± 0.4  22.9 ± 0.4
C#CCc1ccco1.CC#[O+] >> C=C=[O+]/C=C/Cc1ccco1  40.3 ± 0.5  19.4 ± 0.5
Sc1ccco1.[NH4+] >> N.[SH+]=C1C=CCO1  14.9 ± 0.5  5.7 ± 0.5
Sc1ccco1.[NH4+] >> N.[SH+]=C1CC=CO1  17.0 ± 0.5  14.4 ± 0.5
Sc1ccco1.[NH4+] >> N.SC1C=CC=[O+]1  21.0 ± 0.5  18.6 ± 0.5
N#Cc1ccc(-c2ccco2)cc1.[NH4+] >> N.N#Cc1ccc(C2=[O+]C=CC2)cc1  17.4 ± 1.0  15.0 ± 1.0
Fc1ccco1.[NH4+] >> FC1=[O+]CC=C1.N  13.3 ± 0.5  7.6 ± 0.5
Fc1ccco1.[NH4+] >> FC1C=CC=[O+]1.N  24.4 ± 0.5  20.5 ± 0.5
Fc1ccco1.[NH4+] >> [NH3+]C1CC=C(F)O1  29.7 ± 0.5  1.7 ± 0.5
[NH4+].[SiH3]c1ccco1 >> N.[SiH3]C1C=CC=[O+]1  14.2 ± 0.5  10.9 ± 0.5
[NH4+].[SiH3]c1ccco1 >> N.[SiH3]C1=[O+]CC=C1  18.5 ± 0.5  14.4 ± 0.5
[NH4+].[SiH3]c1ccco1 >> [H][H].[NH3+][SiH2]c1ccco1  41.0 ± 0.5  -2.8 ± 0.5
C[Si](C)(C)c1ccco1.[NH4+] >> C[Si](C)(C)C1=[O+]CC=C1.N  17.7 ± 0.7  11.2 ± 0.7
Clc1ccc(-c2ccco2)cc1.[NH4+] >> Clc1ccc(C2=[O+]CC=C2)cc1.N  14.1 ± 0.9  4.0 ± 0.9
[NH4+].c1coc(C2CO2)c1 >> N.OC/C=C1/C=CC=[O+]1  9.7 ± 0.6  4.6 ± 0.6
[NH4+].c1coc(C2CO2)c1 >> N.OC/C=C1\C=CC=[O+]1  11.5 ± 0.6  7.0 ± 0.6
[NH4+].c1coc(C2CO2)c1 >> C1=C[C@@H]([C@H]2CO2)[O+]=C1.N  32.0 ± 0.6  29.7 ± 0.6
FC(F)c1ccco1.[NH4+] >> F.F/C=C1\C=CC=[O+]1.N  21.3 ± 0.7  19.7 ± 0.7
FC(F)c1ccco1.[NH4+] >> F.F/C=C1/C=CC=[O+]1.N  21.3 ± 0.7  19.5 ± 0.7
Oc1ccco1.[NH4+] >> N.[OH+]=C1C=CCO1  9.3 ± 0.5  -2.1 ± 0.5
Brc1ccco1.[NH4+] >> BrC1=[O+]CC=C1.N  16.6 ± 0.5  11.4 ± 0.5
Brc1ccco1.[NH4+] >> BrC1C=CC=[O+]1.N  20.4 ± 0.5  18.0 ± 0.5
OB(O)c1ccco1.[N-]=[N+]=[N-] >> [N-]=[N+]=N[B-](O)(O)c1ccco1  13.5 ± 0.8  3.7 ± 0.8